Calculated reaction path (electronic energies, gas phase; from a machine-learned potential, ±0.03 eV)

CP(C)C(C#N)CB(O)O → CP(C)C1CB(O)OC1=N

Start (Å)
C -0.17 0.06 -0.96
C -0.31 0.77 0.40
C -1.70 0.69 0.87
N -2.81 0.56 1.17
B -1.10 0.61 -2.13
O -0.51 0.74 -3.35
O -2.41 0.93 -2.01
P 0.77 0.20 1.83
C 0.36 -1.59 1.85
C 2.40 0.15 1.00
H -0.39 -1.00 -0.82
H 0.86 0.13 -1.28
H -0.08 1.83 0.29
H -1.14 1.04 -4.01
H -2.79 0.80 -1.14
H -0.68 -1.73 2.13
H 0.98 -2.07 2.61
H 0.55 -2.08 0.90
H 2.42 -0.52 0.13
H 3.13 -0.20 1.72
H 2.69 1.15 0.69

Saddle point (Å), 2.68 eV above the start
C -0.50 1.02 0.31
C -0.74 -0.41 -0.20
C -0.62 -0.39 -1.65
N -0.33 -0.50 -2.80
B -1.06 2.05 -0.79
O -1.15 3.37 -0.39
O -1.38 1.56 -1.98
P 0.31 -1.86 0.40
C 1.99 -1.22 0.04
C 0.21 -1.49 2.20
H -0.96 1.13 1.29
H 0.57 1.20 0.45
H -1.78 -0.71 0.00
H -1.46 3.91 -1.12
H -0.78 0.56 -2.91
H 2.71 -1.93 0.45
H 2.18 -0.24 0.47
H 2.14 -1.18 -1.04
H 0.54 -0.48 2.44
H 0.85 -2.21 2.72
H -0.81 -1.64 2.54

Product (Å), 0.12 eV from the start
C -0.63 1.03 0.65
C -0.83 -0.30 -0.10
C -0.82 0.06 -1.57
N -0.66 -0.73 -2.53
B -0.95 2.06 -0.49
O -1.12 3.39 -0.38
O -1.01 1.43 -1.72
P 0.31 -1.74 0.24
C 1.92 -0.97 -0.20
C 0.40 -1.60 2.07
H -1.25 1.12 1.53
H 0.40 1.17 0.97
H -1.83 -0.68 0.11
H -1.29 3.82 -1.23
H -0.71 -0.24 -3.42
H 2.72 -1.66 0.09
H 2.10 -0.02 0.30
H 1.97 -0.84 -1.28
H 0.73 -0.61 2.41
H 1.10 -2.35 2.44
H -0.58 -1.81 2.50

Changing bonds at start, saddle and product (Å; atoms numbered as listed): O7–H15 0.96, 1.49, 2.39; C3–O7 2.97, 2.12, 1.39; N4–H15 2.33, 1.16, 1.02


CCOCOC1(C)CC1 → C=C.CC1(OCO)CC1 (loss of ethylene)

Start (Å)
C 3.07 -0.58 -0.18
C 2.49 0.24 -1.32
O 1.55 1.21 -0.87
C 0.23 0.80 -0.93
O -0.02 -0.21 0.03
C -1.34 -0.20 0.50
C -2.38 -0.65 -0.50
C -1.47 -0.60 1.93
C -1.68 0.85 1.52
H 3.52 0.09 0.56
H 3.84 -1.25 -0.55
H 2.29 -1.16 0.31
H 3.28 0.80 -1.82
H 2.01 -0.41 -2.06
H -0.38 1.68 -0.72
H 0.00 0.41 -1.93
H -2.15 -1.65 -0.86
H -3.36 -0.66 -0.04
H -2.42 0.03 -1.35
H -2.33 -1.18 2.22
H -0.55 -0.83 2.44
H -0.90 1.54 1.77
H -2.69 1.24 1.53

Saddle point (Å), 2.99 eV above the start
C 3.27 -0.75 -0.22
C 2.54 -0.74 -1.42
O 1.72 0.99 -0.95
C 0.37 1.06 -0.71
O -0.02 -0.09 0.04
C -1.36 -0.07 0.45
C -2.37 -0.33 -0.63
C -1.58 -0.64 1.81
C -1.69 0.85 1.59
H 2.53 0.38 -0.12
H 4.32 -0.50 -0.26
H 2.95 -1.42 0.56
H 2.97 -0.37 -2.34
H 1.61 -1.28 -1.51
H 0.13 1.96 -0.12
H -0.18 1.10 -1.65
H -2.16 -1.28 -1.12
H -3.37 -0.37 -0.21
H -2.36 0.46 -1.39
H -2.48 -1.21 1.98
H -0.70 -0.99 2.33
H -0.89 1.46 1.98
H -2.68 1.30 1.61

Product (Å), 0.57 eV from the start
C 2.95 -0.27 0.92
C 2.94 -1.19 -0.04
O 1.43 1.23 -1.79
C 0.18 1.24 -1.21
O -0.16 -0.08 -0.83
C -1.33 -0.16 -0.06
C -2.61 0.14 -0.80
C -1.30 -1.25 0.95
C -1.20 0.20 1.40
H 2.05 0.85 -1.16
H 3.86 0.07 1.38
H 2.02 0.18 1.27
H 3.86 -1.64 -0.39
H 2.02 -1.51 -0.50
H 0.13 1.88 -0.32
H -0.51 1.62 -1.97
H -2.70 -0.50 -1.67
H -3.46 -0.03 -0.15
H -2.65 1.18 -1.13
H -2.22 -1.78 1.15
H -0.40 -1.83 1.00
H -0.24 0.54 1.74
H -2.06 0.64 1.89

Changing bonds at start, saddle and product (Å; atoms numbered as listed): C1–H10 1.09, 1.35, 2.52; C2–O3 1.42, 1.97, 3.35; O3–H10 2.68, 1.32, 0.96


C#CCOC(=C=C=C=O)C#N → C=C=CC(=C=C=O)C(=O)C#N ([3,3] sigmatropic shift)

Start (Å)
C 2.61 -0.29 -0.09
C 1.85 0.57 -0.44
C 0.90 1.61 -0.85
O -0.29 1.59 -0.05
C -1.05 0.46 -0.22
C -1.19 -0.42 0.76
C -1.40 -1.22 1.73
C -1.23 -2.24 2.50
O -1.17 -3.11 3.26
C -1.68 0.26 -1.49
N -2.15 0.13 -2.54
H 3.28 -1.05 0.21
H 0.64 1.49 -1.90
H 1.32 2.60 -0.71

Saddle point (Å), 1.11 eV above the start
C -1.17 0.51 -0.72
C -0.46 1.51 -1.02
C 0.87 1.94 -0.77
O 1.46 0.99 0.31
C 1.05 -0.27 0.34
C -0.28 -0.55 0.61
C -1.09 -1.24 1.36
C -2.32 -1.60 1.59
O -3.35 -1.99 1.96
C 1.86 -1.27 -0.29
N 2.54 -2.08 -0.77
H -2.07 -0.03 -0.92
H 0.96 2.90 -0.28
H 1.52 1.86 -1.64

Product (Å), -1.38 eV from the start
C -0.86 0.67 -0.27
C -0.23 1.71 -0.79
C 0.31 2.76 -1.33
O 1.93 0.50 0.56
C 1.25 -0.49 0.57
C -0.23 -0.50 0.31
C -0.89 -1.62 0.67
C -2.10 -2.11 0.70
O -3.08 -2.72 0.82
C 1.85 -1.80 0.87
N 2.39 -2.80 1.08
H -1.95 0.65 -0.31
H 0.54 3.64 -0.73
H 0.57 2.77 -2.38

Bond lengths, start to saddle to product (Å; atoms in order): C3–O4 1.44, 1.55, 3.36; C1–C6 3.90, 1.92, 1.46